Computed reactions, easiest found (gas phase, electronic energies; products apart; closed-shell steps only)

product, barrier, reaction energy (kcal/mol)

Start: C/N=C1/CCC(F)=C1C
C=[NH+][C-]1CCC(F)=C1C	72.6 ± 0.6	+29.8 ± 0.6
CNC1=C(C)C(F)=CC1	84.4 ± 0.6	+4.0 ± 0.6
Start: CC1=CN(N)C(=O)C1
CC1C=C([O-])[N+](N)=C1	50.7 ± 0.6	+27.9 ± 0.6
CC(=C/C=O)/C=N/N	55.0 ± 0.6	+21.6 ± 0.6
C=C(C)/C=N/N.[C-]#[O+]	59.8 ± 0.6	+24.0 ± 0.6
Cc1cc(O)n(N)c1	72.3 ± 0.6	+9.7 ± 0.6
CC1=[C-]N([NH3+])C(=O)C1	76.1 ± 0.6	+71.5 ± 0.6
CC1C=[N+]([NH-])C(=O)C1	85.0 ± 0.6	+23.1 ± 0.6
C=C1[CH-][N+](N)=C(O)C1	99.4 ± 0.6	+58.4 ± 0.6
C/C(=C/N=N)C[C]O	104.3 ± 0.6	+80.4 ± 0.6
Start: C[C@@]12C=N[C@@H](CO1)O2
C=O.Cc1cnco1	24.9 ± 0.6	+4.0 ± 0.6
CC1=CN2OC2CO1	56.3 ± 2.1	+46.6 ± 0.6
[C-]#[N+][C@H]1CO[C@H](C)O1	68.3 ± 0.6	+11.9 ± 0.6
C=C1C=NC(O)CO1	70.6 ± 0.6	+1.4 ± 0.6
CC1=C=NC(CO)O1	81.5 ± 0.6	+56.0 ± 0.6